Calculated reactions (gas phase, no zero-point energy; relative to separate molecules; closed-shell steps only)

reaction, barrier (kJ/mol)
CC(C)C(=S)C(C)F >> C/C(F)=C(\S)C(C)C  247 ± 2
CC(C)C(=S)C(C)F >> C=CC(=S)C(C)C.F  252 ± 2
CC(C)C(=S)C(C)F >> CC(C)=C(S)C(C)F  256 ± 2
CC(C)C(=S)C(C)F >> C=CC.CC(F)C=S  278 ± 2
CC(C)C(=S)C(C)F >> CC(C)[C@@]1(S)C[C@@H]1F  286 ± 9
O=C(F)N1CCNC1 >> C=NCC/N=C(\O)F  174 ± 2
O=C(F)N1CCNC1 >> C=[NH+]CC/N=C(/[O-])F  228 ± 2
O=C(F)N1CCNC1 >> C=NCCNC(=O)F  251 ± 2
O=C(F)N1CCNC1 >> C1=NCCN1.O=CF  305 ± 2
O=C(F)N1CCNC1 >> O=C(F)N1[CH-]C[NH2+]C1  341 ± 2
O=C(F)N1CCNC1 >> O=C=NCNCCF  376 ± 2
O=C(F)N1CCNC1 >> OC1(F)N2CCN1C2  383 ± 3
O=C(F)N1CCNC1 >> C=CNCNC(=O)F  404 ± 2
O=C(F)N1CCNC1 >> C=NCN(C)C(=O)F  460 ± 2
CC1(C)COCCN1 >> CC1(C)CO[CH-]C[NH2+]1  346 ± 2
CC1(C)COCCN1 >> C=CNC(C)(C)CO  349 ± 2
CC1(C)COCCN1 >> C.CC1=NCCOC1  378 ± 9
CC1(C)COCCN1 >> CC1(C)[CH-][OH+]CCN1  400 ± 2
CC1(C)COCCN1 >> CC1NC(C)(C)CO1  423 ± 2
CC1(C)COCCN1 >> COCCN=C(C)C  459 ± 2
CN1ONCC1C/C=N\C=N >> C/N=C/C/C=N\C=N.C=[NH+][O-]  96 ± 3
CN1ONCC1C/C=N\C=N >> CN1ONCC1/C=C\N=C/N  134 ± 3
CN1ONCC1C/C=N\C=N >> CN1ONCC1C[C]NC=N  377 ± 3
C=CP(C)Cl.FC1N=CNO1 >> CP(Cl)CCN1C=NOC1F  133 ± 3
C=CP(C)Cl.FC1N=CNO1 >> C[C@@H](N1C=NO[C@@H]1F)P(C)Cl  133 ± 3
C=CP(C)Cl.FC1N=CNO1 >> C[C@@H](N1C=NO[C@H]1F)P(C)Cl  142 ± 3
C=CP(C)Cl.FC1N=CNO1 >> C[C@@H](N1C=N[C@@H](F)O1)P(C)Cl  187 ± 3
C=CP(C)Cl.FC1N=CNO1 >> CP(Cl)CCC1N=C(F)ON1  192 ± 3
C=CP(C)Cl.FC1N=CNO1 >> C[C@@H]([C@@H]1N=C(F)ON1)P(C)Cl  197 ± 3
CCC(C)C(N)(N)O >> CCC(C)C(N)=O.N  168 ± 2
CCC(C)C(N)(N)O >> CCC(C)C(=N)N.O  181 ± 2
CCC(C)C(N)(N)O >> CCC(C)C(=N)O.N  230 ± 2
CCC(C)C(N)(N)O >> CCCC.NC(N)=O  316 ± 2
CCC(C)C(N)(N)O >> CC/C(C)=C(\N)O.N  337 ± 2
C=C=CCOCC >> C=CC=C.CC=O  188 ± 1
C=C=CCOCC >> C=CC(=C)OCC  273 ± 1
C=C=CCOCC >> C#CC=C.CCO  283 ± 1
C=C=CCOCC >> C=C=C=C.CCO  298 ± 1
C=C=CCOCC >> C=C.C=C=CCO  299 ± 1
C=C=CCOCC >> C=CC(=C)C.C=O  403 ± 1
C=C(O)OC1[SiH2]NS/C1=N\O >> O=C(O)CN(O)C1=C[SiH2]NS1  124 ± 3
C=C(O)OC1[SiH2]NS/C1=N\O >> O/N=C1\SN[Si@@H]2C[C@@H](O)O[C@H]12  189 ± 3
C=C(O)OC1[SiH2]NS/C1=N\O >> C=C=O.O/N=C1\SN[SiH2]C1O  191 ± 3
C=C(O)OC1[SiH2]NS/C1=N\O >> CC(=O)OC1[SiH2]NS/C1=N\O  200 ± 3
C=C(O)OC1[SiH2]NS/C1=N\O >> C=C1O[C@@H]2[SiH2]NS[C@]2(NO)O1  203 ± 3